Calculated reactions, lowest barriers found (gas phase, electronic energies; products apart; closed-shell steps only)

CCC(Cl)(Cl)C(O)N(C)OC
→ CCC(Cl)(Cl)/C(O)=N/C.CO: ΔE = -101 ± 3 kJ/mol, barrier 236 ± 9 kJ/mol
→ CCC(Cl)(Cl)C(O)N(C)CO: ΔE = -150 ± 3 kJ/mol, barrier 364 ± 10 kJ/mol

CC(Cl)=C=NCl
→ CC(Cl)(Cl)C#N: ΔE = -185 ± 2 kJ/mol, barrier 91 ± 9 kJ/mol
→ C=C(Cl)C#N.Cl: ΔE = -132 ± 2 kJ/mol, barrier 98 ± 9 kJ/mol
→ CC1=C(Cl)N1Cl: ΔE = 124 ± 2 kJ/mol, barrier 276 ± 9 kJ/mol
→ CC#CN(Cl)Cl: ΔE = 180 ± 2 kJ/mol, barrier 308 ± 9 kJ/mol

CC1(C)C(=O)CCC1C(=O)Cl
→ CC1(C)C(=O)CCC1=C=O.Cl: ΔE = 126 ± 3 kJ/mol, barrier 189 ± 3 kJ/mol
→ C=CC(=O)C(C)(C)/C=C(\O)Cl: ΔE = 161 ± 3 kJ/mol, barrier 302 ± 3 kJ/mol
→ CC1(C)C(=O)CC/C1=C(/O)Cl: ΔE = 76 ± 3 kJ/mol, barrier 329 ± 3 kJ/mol
→ C=CC(C(=O)Cl)C(C)(C)C=O: ΔE = 112 ± 3 kJ/mol, barrier 385 ± 3 kJ/mol